Easiest reactions found, calculated (gas phase, no zero-point energy; products apart; closed-shell steps only; from a machine-learned potential)

From CS/C=C1\[C@@H](C)O[C@@H]1O
- CS/C=C(/C=O)C(C)O: energy change -18.7 ± 0.6 kcal/mol   Ea = 42.2 ± 0.6 kcal/mol
From CCC(C)C(=S)CCN
- C=C(S)C(C)CC.C=N: energy change 25.8 ± 0.6 kcal/mol   Ea = 39.6 ± 0.6 kcal/mol
- CC[C@@H](C)[C@H](S)CC=N: energy change 1.8 ± 0.6 kcal/mol   Ea = 46.0 ± 0.6 kcal/mol
- C/C=C(/S)CCN.C=C: energy change 29.3 ± 0.6 kcal/mol   Ea = 52.5 ± 0.6 kcal/mol  (loss of ethylene)
- C/C=C(\S)CCN.C=C: energy change 29.2 ± 0.6 kcal/mol   Ea = 53.2 ± 0.6 kcal/mol  (loss of ethylene)
- CCC(C)/C(S)=C\CN: energy change 5.5 ± 0.6 kcal/mol   Ea = 60.2 ± 0.6 kcal/mol  ([1,3] hydrogen shift)
- C/C=C/C.NCCC=S: energy change 27.3 ± 0.6 kcal/mol   Ea = 66.6 ± 2.1 kcal/mol
- C=CCC.NCCC=S: energy change 29.8 ± 0.6 kcal/mol   Ea = 70.8 ± 0.6 kcal/mol
From CCC1=NC[C@@H](C)[C@@H]1C
- C/C=C1/NC[C@@H](C)[C@@H]1C: energy change 8.0 ± 0.6 kcal/mol   Ea = 71.8 ± 0.6 kcal/mol  ([1,3] hydrogen shift)
- C.CCC1=CC(C)C=N1: energy change 19.6 ± 0.6 kcal/mol   Ea = 82.7 ± 0.6 kcal/mol  (loss of methane)
- C=C[C@H](C)[C@H](CC)N=C: energy change 28.2 ± 0.6 kcal/mol   Ea = 97.8 ± 0.6 kcal/mol
From C#CN(N)CCO
- C=C1OCCN1N: energy change -36.2 ± 0.5 kcal/mol   Ea = 48.9 ± 0.5 kcal/mol
- NN1[C]COCC1: energy change -4.3 ± 0.5 kcal/mol   Ea = 49.9 ± 0.5 kcal/mol
- C=C=NN.C=CO: energy change 0.6 ± 0.5 kcal/mol   Ea = 50.3 ± 0.5 kcal/mol
- C=[C-][N+](=N)CCO: energy change 13.2 ± 0.5 kcal/mol   Ea = 60.5 ± 0.5 kcal/mol  ([1,4] hydrogen shift)
- C#CN(N)C=C.O: energy change 9.1 ± 0.5 kcal/mol   Ea = 74.1 ± 0.5 kcal/mol  (loss of water)
- C#CN(C)N.C=O: energy change 20.4 ± 0.5 kcal/mol   Ea = 105.5 ± 0.5 kcal/mol  (loss of formaldehyde)